Isomers by computed energy, kcal/mol (gas phase, no zero-point energy; best shapes found; machine-learned potential, ±0.6 kcal/mol)

N#C/C(=C\C[SiH3])CF < C=CC(=C=N[SiH3])CF < N#C[C@@H](CF)[C@H]1C[SiH2]1 < N=C=C(/C=C/[SiH3])CF < N=C=C(/C=C\[SiH3])CF < N=C=C(CF)C1C[SiH2]1
0.0, 10.3, 13.2, 23.9, 27.3, 37.0